Calculated barriers (electronic energies, gas phase; relative to separate molecules; closed-shell steps only)

Start: C/C=N/NCF.C=CN(C)C=C

| product | barrier (kJ/mol) |
|---|---|
| C=CN(C)[C@@H](C)[C@H](C)/N=N\CF | 207 ± 4 |

Start: CC1=[N+](N)CCS[BH2-]1

| product | barrier (kJ/mol) |
|---|---|
| CC1[BH2-][S+]1CCN=N | 512 ± 2 |

Start: B[C@@]12C[C@@H]1OC2=C

| product | barrier (kJ/mol) |
|---|---|
| [BH2-]=C1CC=[O+]C1=C | 65 ± 9 |
| B=C1C(=C)OC1C | 202 ± 2 |

Start: CC(=O)[C@@H]1C[C@@H](C)CC1=O

| product | barrier (kJ/mol) |
|---|---|
| C=C=O.CC1CC=C(O)C1 | 229 ± 2 |
| C/C(O)=C/CC(C)C=C=O | 230 ± 2 |
| C/C(O)=C1/CC(C)CC1=O | 272 ± 2 |
| CC(=O)C1=C(O)CC(C)C1 | 293 ± 2 |
| C=C(O)[C@@H]1C[C@@H](C)CC1=O | 298 ± 2 |
| CC(=O)[C@@H]1C[C@@H](C)C=C1O | 324 ± 2 |
| C=C=O.CC1CCC(=O)C1 | 379 ± 2 |

Start: C=CC(N=C=O)SC

| product | barrier (kJ/mol) |
|---|---|
| C/C=C/N=C=O.C=S | 176 ± 2 |
| CSC1C=NC(=O)C1 | 224 ± 2 |
| C=C/C=N/C=O.C=S | 247 ± 2 |
| CSC1=NC(=O)CC1 | 289 ± 2 |
| CSC1C=CC(=O)N1 | 317 ± 2 |
| C=CC1N=C(O)CS1 | 336 ± 2 |
| CSC1C=CC(O)=N1 | 338 ± 2 |
| CSC1=CCC(=O)N1 | 359 ± 3 |

Start: C=CN(CS)C(C)N

| product | barrier (kJ/mol) |
|---|---|
| C/C=[N+](\C[S-])C(C)N | 99 ± 2 |
| C[CH-]/[N+](=C\S)C(C)N | 210 ± 2 |
| C/C=N/CS.C=CN | 219 ± 3 |
| CC(N)N1CCSC1 | 278 ± 9 |

Start: FC1=C[C@@H]2S[C@H]12.S/C=N\OCCl

| product | barrier (kJ/mol) |
|---|---|
| F[C@@]1(N(C=S)OCCl)C[C@@H]2S[C@@H]21 | 142 ± 4 |

Start: CC(C)CC1CN1

| product | barrier (kJ/mol) |
|---|---|
| [CH2-]/[NH+]=C/CC(C)C | 198 ± 2 |
| [CH2-]/[NH+]=C\CC(C)C | 212 ± 2 |
| CC(C)C/C=C/N | 269 ± 2 |
| C/N=C/CC(C)C | 280 ± 2 |
| CC(C)/C=C/CN | 290 ± 2 |
| C1=NC1.CC(C)C | 442 ± 2 |